C=CC(=O)CC(=C)C with 5 partners: lowest calculated barriers found (gas phase, no zero-point energy; relative to separate molecules)

| partner | products | barrier (kcal/mol) | reaction energy (kcal/mol) |
|---|---|---|---|
| hydrogen bromide | C=C(C)C/C(O)=C/CBr | 6.6 ± 0.6 | -12.8 ± 0.6 |
| silane | C=C(C)C/C(=C/C)O[SiH3] | 27.6 ± 0.7 | -42.0 ± 0.6 |
| phosphine | C=C(C)CC(=O)C(C)P | 40.4 ± 2.1 | -26.3 ± 0.6 |
| methyl vinyl ether | C=CC(=O)CC(=C)CC(C)OC | 40.6 ± 0.5 | -22.4 ± 0.5 |
| trimethylphosphine | C=C(C)C/C(O)=C/CCP(C)C | 50.8 ± 0.8 | -13.1 ± 0.8 |